Computed reactions and their energies (gas phase, no zero-point energy; ±3 kJ/mol)

C[C@](F)(CCl)[C@H]1BOC1

| product | reaction energy (kJ/mol) | kind |
|---|---|---|
| C/C(=C\COBF)CCl | -176 |  |
| BO/C=C/C(C)(F)CCl | 31 |  |
| C[C@](F)(CCl)[C@H]1[BH2-][O+]=C1 | 134 | hydrogen shift |
| COB=CC(C)(F)CCl | 81 |  |
| C[C@@]1(F)CCOB[C@@H]1Cl | -90 |  |